Calculated barriers (gas phase, electronic energies; ±0.6 kcal/mol)

Reactant: CC[C@]1(N=N)O[C@@H]1C
Product: CC=O.CCC#[N+][NH-]
Barrier: 35 kcal/mol